Reactions found by calculation (electronic energies, gas phase; reactants and products apart; closed-shell steps only)

reactant: CB(N)C[C@:1]1([OH:2])[C@@H](C)[NH:3]1
product: CB(N)C[C:1](C(C)[NH2:3])=[O:2]
bonds: broken C1–N3, O2–H4; formed N3–H4
barrier: 38.5 ± 0.6 kcal/mol
reaction energy: -22.1 ± 0.6 kcal/mol

reactant: CB(N)C[C@@:1]1(O)[NH:2][C@@H:3]1C
product: CB(N)C/[C:1](O)=[N:2]\[CH2:3]C
bonds: broken C1–C3, N2–H4; formed C3–H4
barrier: 65.5 ± 0.6 kcal/mol
reaction energy: -20.3 ± 0.6 kcal/mol

reactant: CB(N)C[C@@:1]1([OH:2])N[C@@H:3]1C
product: CB(N)C[C:1](N[CH2:3]C)=[O:2]
bonds: broken C1–C3, O2–H4; formed C3–H4
barrier: 73.8 ± 0.7 kcal/mol
reaction energy: -34.9 ± 0.6 kcal/mol

* * *

reactant: C=CC1=CC(=O)N=[N:1]1.CPO[CH2:2]F
product: C=CC1=CC([O-])=N[NH+:1]1[CH:2](F)OPC
bonds: broken C2–H3; formed N1–C2, N1–H3
barrier: 32.5 ± 2.2 kcal/mol
reaction energy: -7.1 ± 0.9 kcal/mol

reactant: C=C[C:1]1=CC(=O)N=[N:2]1.C[PH:3]OCF
product: C=C[CH:1]1C=C([O-])N=[N+:2]1[P:3](C)OCF
bonds: broken P3–H4; formed C1–H4, N2–P3
barrier: 36.5 ± 2.2 kcal/mol
reaction energy: -3.9 ± 2.2 kcal/mol

* * *

reactant: C=C(C)[C@]1([O:1][NH:2][CH3:3])CC[C@H]1F
product: C=C(C)[C@]1([OH:1])CC[C@H]1F.[NH:2]=[CH2:3]
bonds: broken O1–N2, C3–H4; formed O1–H4
barrier: 60.7 ± 0.8 kcal/mol
reaction energy: -19.6 ± 0.8 kcal/mol

reactant: C=C(C)[C@@:1]1([O:2][NH:3]C)[C@H](F)C[CH2:4]1
product: C=C(C)[C:1](C(F)C[CH2:4][NH:3]C)=[O:2]
bonds: broken C1–C4, O2–N3; formed N3–C4
barrier: 60.8 ± 2.1 kcal/mol
reaction energy: -48.6 ± 0.8 kcal/mol

* * *

reactant: CCC[C:1]1([SH:2])C(C)=N[O:3]1
product: CCC[C:1](/C(C)=N\[OH:3])=[S:2]
bonds: broken C1–O3, S2–H4; formed O3–H4
barrier: 32.8 ± 0.6 kcal/mol
reaction energy: -8.6 ± 0.6 kcal/mol

reactant: CCC[C:1]1(S)C(C)=N[O:2]1
product: CCC/[C:1](S)=C(/C)N=[O:2]
bonds: broken C1–O2
barrier: 33.6 ± 0.6 kcal/mol
reaction energy: 2.2 ± 0.6 kcal/mol

* * *

reactant: C=CC(=O)[N:1]1N[CH2:2]1
product: C=C/C([O-])=[N:1]/[NH+]=[CH2:2]
bonds: broken N1–C2
barrier: 38.6 ± 0.5 kcal/mol
reaction energy: -12.6 ± 0.5 kcal/mol

reactant: C=CC(=O)[N:1]1N[CH2:2]1
product: C=C/C([O-])=[N:1]\[NH+]=[CH2:2]
bonds: broken N1–C2
barrier: 44.9 ± 0.6 kcal/mol
reaction energy: 1.8 ± 0.5 kcal/mol

reactant: O=[C:2](C=[CH2:1])[N:3]1N[CH2:4]1
product: N1[N:3]=[CH:4]1.O=[C:2]=C[CH3:1]
bonds: broken C2–N3, C4–H5; formed C1–H5
barrier: 71.2 ± 0.5 kcal/mol
reaction energy: 42.9 ± 0.5 kcal/mol

reactant: O=C(C=[CH2:1])N1C[NH:2]1
product: [O-]/C(=C/[CH3:1])[N+]1=[N:2]C1
bonds: broken N2–H3; formed C1–H3
barrier: 73.8 ± 0.5 kcal/mol
reaction energy: 45.8 ± 2.1 kcal/mol

reactant: C=[CH:1]C(N1CN1)=[O:2]
product: C=[C:1]=C(N1CN1)[OH:2]
bonds: broken C1–H3; formed O2–H3
barrier: 75.8 ± 0.5 kcal/mol
reaction energy: 33.6 ± 0.5 kcal/mol

* * *

reactant: CC1=C[N:1]2C[CH:4]1[NH:3][CH2:2]2
product: CC1=[CH:4]C[N:1]=C1.[CH2:2]=[NH:3]
bonds: broken N1–C2, N3–C4
barrier: 28.7 ± 0.6 kcal/mol
reaction energy: 4.0 ± 0.6 kcal/mol

reactant: C[C:1]1=C[N:2]2CC1[NH:4][CH2:3]2
product: C[C@H:1]1C=[N:2]C[C@@H]1[N:4]=[CH2:3]
bonds: broken N2–C3, N4–H5; formed C1–H5
barrier: 45.1 ± 0.6 kcal/mol
reaction energy: -11.0 ± 0.6 kcal/mol

reactant: C[C:1]1=CN2CN[CH:2]1[CH2:3]2
product: C/[CH:1]=C/N1CN[CH:2]=[CH:3]1
bonds: broken C1–C2, C3–H4; formed C1–H4
barrier: 83.5 ± 0.6 kcal/mol
reaction energy: 0.1 ± 0.6 kcal/mol

* * *

reactant: CC1OC[CH:2]=[CH:1]1.N1OC(=[CH2:3])[CH2:4]S1
product: C[C@@H]1OC[CH2:2][C@H:1]1[CH2:3]C1=[CH:4]SNO1
bonds: broken C4–H5; formed C1–C3, C2–H5
barrier: 33.6 ± 0.8 kcal/mol
reaction energy: -29.1 ± 0.8 kcal/mol

* * *

reactant: C#C[c:1]1[c-][nH+]c(O)[o:2]1
product: C#C[C:1]#CNC(O)=[O:2]
bonds: broken C1–O2
barrier: 1.8 ± 0.6 kcal/mol
reaction energy: -33.5 ± 0.6 kcal/mol

reactant: C#Cc1oc(O)[nH+:2][c-:1]1
product: C#Cc1oc(O)[n:2][cH:1]1
bonds: broken N2–H3; formed C1–H3
barrier: 44.4 ± 0.6 kcal/mol
reaction energy: -49.5 ± 0.6 kcal/mol

* * *

reactant: CC[NH:2]C(F)=[CH2:1].CS[C:3](SC)=[NH:4]
product: CC/[N:2]=C(\F)[CH2:1][C:3](SC)(SC)[NH2:4]
bonds: broken N2–H5; formed C1–C3, H5–N4
barrier: 26.9 ± 0.8 kcal/mol
reaction energy: -19.2 ± 0.9 kcal/mol

reactant: CC[NH:2]C(F)=[CH2:1].CS[C:3](SC)=[NH:4]
product: CC/[N:2]=C(/F)[CH2:1][C:3](SC)(SC)[NH2:4]
bonds: broken N2–H5; formed C1–C3, H5–N4
barrier: 30.5 ± 0.8 kcal/mol
reaction energy: -18.6 ± 0.9 kcal/mol

reactant: C=C(F)[NH:1]CC.CS[C:3](=N)[S:2]C
product: C=C(F)[N:1](CC)[C:3](=N)SC.C[SH:2]
bonds: broken N1–H4, S2–C3; formed N1–C3, H4–S2
barrier: 55.7 ± 0.8 kcal/mol
reaction energy: 3.4 ± 0.8 kcal/mol

reactant: C=C(F)NC[CH3:1].CS[C:2](SC)=[NH:3]
product: C=C(F)NC[CH2:1][C:2](SC)(SC)[NH2:3]
bonds: broken C1–H4; formed C1–C2, H4–N3
barrier: 78.0 ± 2.2 kcal/mol
reaction energy: -11.1 ± 0.8 kcal/mol

* * *

reactant: CN[N:1]1C[C@@:2]1([C@@H]([OH:4])[CH:5]=[NH:6])[OH:3]
product: CN[N:1]1C[C:2](=[O:3])[C@@H]([OH:4])[C@H:5]1[NH2:6]
bonds: broken N1–C2, O3–H7, O4–H8; formed N1–C5, O4–H7, N6–H8
barrier: 31.7 ± 0.7 kcal/mol
reaction energy: -30.2 ± 0.7 kcal/mol

reactant: CNN1[CH2:1][C@:2]1(O)[C@@H](O)C=N
product: CN/[N+]([CH2-:1])=[C:2](\O)C(O)C=N
bonds: broken C1–C2
barrier: 40.6 ± 0.8 kcal/mol
reaction energy: 28.0 ± 0.7 kcal/mol

reactant: CNN1[CH2:1][C@:2]1([C@H](O)C=N)[OH:3]
product: CNN([CH3:1])[C:2](C(O)C=N)=[O:3]
bonds: broken C1–C2, O3–H4; formed C1–H4
barrier: 47.5 ± 0.7 kcal/mol
reaction energy: -29.9 ± 0.7 kcal/mol

reactant: CNN1[CH2:1][C@:2]1(O)[C@@H:3](O)C=[NH:4]
product: CNN1[CH:1]=[C:2]1O.O/[CH:3]=C/[NH2:4]
bonds: broken C1–H5, C2–C3; formed N4–H5
barrier: 78.6 ± 0.7 kcal/mol
reaction energy: 70.0 ± 0.7 kcal/mol

* * *

reactant: C=[C:1]=[C:2](N)C[C@](C)(Cl)[C@H](C)[OH:3]
product: C=[CH:1][C@@:2]1(N)C[C@](C)(Cl)[C@H](C)[O:3]1
bonds: broken O3–H4; formed C1–H4, C2–O3
barrier: 40.1 ± 0.8 kcal/mol
reaction energy: -21.9 ± 0.8 kcal/mol

reactant: C=C=C(N)[CH2:1][C@@:2](C)([C@H](C)O)[Cl:3]
product: C=C=C(N)/[CH:1]=[C:2](\C)C(C)O.[ClH:3]
bonds: broken C1–H4, C2–Cl3; formed Cl3–H4
barrier: 56.3 ± 0.8 kcal/mol
reaction energy: 20.2 ± 0.8 kcal/mol

reactant: C=C=C(N)C[C@:1]([C@H](C)O)([CH3:2])[Cl:3]
product: C=C=C(N)C[C:1](C(C)O)=[CH2:2].[ClH:3]
bonds: broken C1–Cl3, C2–H4; formed Cl3–H4
barrier: 56.6 ± 0.8 kcal/mol
reaction energy: 22.3 ± 0.8 kcal/mol

reactant: C=C=C([NH2:1])[CH2:2][C@](C)(Cl)[C@H](C)O
product: C=[C-]/C([NH3+:1])=[CH:2]/[C@](C)(Cl)[C@H](C)O
bonds: broken C2–H3; formed N1–H3
barrier: 74.0 ± 0.8 kcal/mol
reaction energy: 59.7 ± 0.8 kcal/mol

reactant: C=C=C(N)C[C@:1](C)(Cl)[C@H:2](C)[OH:3]
product: C=C=C(N)C[CH:1](C)Cl.C[CH:2]=[O:3]
bonds: broken C1–C2, O3–H4; formed C1–H4
barrier: 94.7 ± 0.8 kcal/mol
reaction energy: 16.4 ± 0.8 kcal/mol

* * *

reactant: N/[BH-]=N/[C:1]12[N+]#[S:3]1=[N+:2]2[S-]
product: NBN=[C:1]=N[S:3][N:2]=S
bonds: broken C1–N2, C1–S3
barrier: 1.8 ± 2.1 kcal/mol
reaction energy: -25.8 ± 2.1 kcal/mol

reactant: N/[BH-:1]=N/C12[N+]#[S:3]1=[N+]2[S-:2]
product: N[B-:1]1=NC23[N+]#[SH:3]2N3[S:2]1
bonds: broken B1–H4; formed B1–S2, S3–H4
barrier: 34.8 ± 2.1 kcal/mol
reaction energy: -15.7 ± 2.1 kcal/mol